Computed activation energies (gas phase, electronic energies; relative to separate molecules; closed-shell steps only; from a machine-learned potential)

NN1[C@@H](O)CC[C@]12CS2

| product | barrier (eV) |
|---|---|
| NN1C(CS)=CCC1O | 1.60 ± 0.03 |
| NN1/C(=C/S)CCC1O | 1.77 ± 0.03 |
| NN1[C@H](C=S)CC[C@@H]1O | 1.83 ± 0.03 |
| C=C1CCC(O)N1[NH2+][S-] | 2.40 ± 0.03 |
| C=C([S-])CCC(O)N=[NH2+] | 2.61 ± 0.03 |

NC/C(=C\F)OCO

| product | barrier (eV) |
|---|---|
| C=O.NCC(=O)CF | 1.47 ± 0.02 |

C#COC(C)C.[BH2-]1C[SiH2]C=[O+]1

| product | barrier (eV) |
|---|---|
| C=C(OC(C)C)C1OBC[SiH2]1 | 0.46 ± 0.03 |

CC#C[C@@H](C[C@H](C)N)OCN

| product | barrier (eV) |
|---|---|
| C=CCC(C#CC)OCN.N | 3.24 ± 0.03 |
| CC1=C[C@@H](C[C@H](C)N)OCN1 | 3.53 ± 0.03 |
| CC1=C[C@H](OCN)C[C@H](C)N1 | 3.67 ± 0.09 |
| CC#CC(C)OCN.CC=N | 4.51 ± 0.03 |

[SiH3]P1CCC1

| product | barrier (eV) |
|---|---|
| [SiH2]=[PH]1CCC1 | 2.52 ± 0.02 |
| C=C.C=P[SiH3] | 2.83 ± 0.09 |
| C1C[SiH2]PC1 | 3.02 ± 0.09 |
| C1C2CP1[SiH2]2.[H][H] | 3.61 ± 0.02 |
| C1CP2[SiH2]C12.[H][H] | 3.61 ± 0.02 |

CSC[C@@](C)(O)O[C@@H]1CO1

| product | barrier (eV) |
|---|---|
| CSCC(C)=O.OC1CO1 | 1.95 ± 0.03 |
| CSCC(C)(O)OCC=O | 2.36 ± 0.03 |
| CSCC(C)(O)OC(C)=O | 2.70 ± 0.09 |